Isomers by computed energy, kJ/mol (gas phase, no zero-point energy; best shapes found; from a machine-learned potential, ±3 kJ/mol)

isomer,energy
CN[C@H]1COC[C@H](C)P1C,0
CN1C(CO)P(C)C1(C)C,32
C=C(C)P(C)C(CO)NC,46